Partners for OB(O)C1=CCC1: lowest computed barriers found (gas phase, electronic energies; relative to separate molecules; closed-shell steps only; ±3 kJ/mol)

barrier and reaction energy in kJ/mol
nitrone → C=[N+](C)O[B-](O)(O)C1=CCC1   11   -11
nitric acid → O=[N+]([O-])O[B-](O)([OH2+])C1=CCC1   20   0
phosphaethene → CPC1CC=C1B(O)O   60   -141
furan → OB(O)[C@]12CC[C@H]1[C@@H]1C=C[C@H]2O1   73   -73
isoprene → CC1=CC[C@H]2CC[C@@]2(B(O)O)C1   82   -174
vinyl alcohol → O=CC[C@H]1CC[C@@H]1B(O)O   99   -129
aniline → N[C@@]12C=C[C@@H](C=C1)[C@H]1CC[C@]12B(O)O   114   -18
acetic acid → CC(=O)OC1(B(O)O)CCC1   115   -82
phenol → O=C1C=CC=CC1C1(B(O)O)CCC1   126   -22
hydrogen cyanide → N=CC1CC=C1B(O)O   152   -73
methanethiol → CSC1(B(O)O)CCC1   173   -120
hydrazine → NN[C@H]1CC[C@@H]1B(O)O   173   -111